Calculated reactions, lowest barriers found (electronic energies, gas phase; relative to separate molecules; ±0.7 kcal/mol)

Reactant: C#CC/C=C\C#N.O=CO
Product: C#CC/C=C\C(=N)OC=O
Reaction energy: 0.2 kcal/mol
Barrier: 26.3 kcal/mol

Reactant: C#CC/C=C\C#N.O=CO
Product: C=C(C/C=C\C#N)OC=O
Reaction energy: -27.7 kcal/mol
Barrier: 30.8 kcal/mol

Reactant: C#CC/C=C\C#N.O=CO
Product: C#CCC(CC#N)OC=O
Reaction energy: -16.4 kcal/mol
Barrier: 33.5 kcal/mol

Reactant: C#CC/C=C\C#N.O=CO
Product: N#C/C=C\C=C=CC(O)O
Reaction energy: -7.7 kcal/mol
Barrier: 35.8 kcal/mol

Reactant: C#CC/C=C\C#N.O=CO
Product: C#CCC=C=C=NC(O)O
Reaction energy: 40.0 kcal/mol
Barrier: 56.3 kcal/mol